Lowest calculated barriers found (electronic energies, gas phase; products apart)

# C=C1CN[Si@@H](C)[C@H](P(C)N)C1
* C[SiH]1NCC2(C)CC1P2(C)=N, activation energy 50.6 ± 0.8 kcal/mol; reaction energy +5.2 ± 0.8 kcal/mol
* C=C1CC=P(C)(N)[SiH](C)NC1, activation energy 82.3 ± 2.3 kcal/mol; reaction energy +30.3 ± 0.8 kcal/mol
* C=C1CC[SiH](C)NC1.C=PN, activation energy 90.2 ± 0.8 kcal/mol; reaction energy +27.2 ± 0.8 kcal/mol
* C=CC[C@H]([Si@H](C)N=C)P(C)N, activation energy 106.1 ± 0.8 kcal/mol; reaction energy +22.3 ± 0.8 kcal/mol
* C#CC[C@H]([Si@H](C)NC)P(C)N, activation energy 124.0 ± 0.8 kcal/mol; reaction energy +32.2 ± 0.8 kcal/mol

# CS[C@@H](C)[C@@](N)(O)C(C)C
* CSC(C)C(=O)C(C)C.N, activation energy 39.5 ± 0.7 kcal/mol; reaction energy +4.4 ± 0.7 kcal/mol
* CSC(C)C(=N)C(C)C.O, activation energy 51.6 ± 0.7 kcal/mol; reaction energy +9.8 ± 0.7 kcal/mol
* CSC(C)C(N)=C(C)C.O, activation energy 52.3 ± 0.7 kcal/mol; reaction energy +15.2 ± 0.7 kcal/mol
* CC(C)C(N)=O.CCSC, activation energy 72.8 ± 0.7 kcal/mol; reaction energy -2.3 ± 0.7 kcal/mol
* CCC.CSC(C)C(N)=O, activation energy 79.4 ± 0.7 kcal/mol; reaction energy -3.5 ± 0.7 kcal/mol
* CSCCC(N)(O)C(C)C, activation energy 94.2 ± 0.7 kcal/mol; reaction energy +1.5 ± 0.7 kcal/mol
* CCC.CSC(C)C(=N)O, activation energy 96.5 ± 0.7 kcal/mol; reaction energy +9.6 ± 0.7 kcal/mol

# C=C(O)N(O)C(=N)S
* C=C([O-])/[N+](O)=C(\N)S, activation energy 9.3 ± 0.6 kcal/mol; reaction energy +5.9 ± 0.6 kcal/mol
* C/C(O)=N/O.N=C=S, activation energy 29.8 ± 0.6 kcal/mol; reaction energy -15.6 ± 0.6 kcal/mol
* C=C(O)N(O)C(N)=S, activation energy 32.0 ± 0.6 kcal/mol; reaction energy -13.6 ± 0.6 kcal/mol
* C/C(O)=N/O.N#CS, activation energy 37.0 ± 0.6 kcal/mol; reaction energy -7.1 ± 0.6 kcal/mol
* CC(=O)N(O)C(=N)S, activation energy 52.9 ± 0.6 kcal/mol; reaction energy -20.1 ± 0.6 kcal/mol
* CC1(O)ON1C(=N)S, activation energy 61.1 ± 0.6 kcal/mol; reaction energy -1.8 ± 0.6 kcal/mol